Addition, calculated (gas phase, electronic energies; relative to separate molecules; closed-shell steps only; machine-learned potential)

(reaction energy; kJ/mol)
CBC.CC(=O)NCN=C=S → CB(C)S/C=N/CNC(C)=O: -131 ± 3
C=P.S=C=NCBr → PCC(=S)/N=C\Br: -66 ± 2
NO.[SiH3]CN=C=S → ON/C(S)=N\C[SiH3]: -8 ± 2
S=C=NCc1ccc(Cl)cc1.[SiH4] → [SiH3]N(C=S)Cc1ccc(Cl)cc1: -136 ± 4
C=CN(C)C.NCCN=C=S → CC(C(=S)/N=C/CN)N(C)C: -24 ± 3
C=COC.Nc1ccc(CN=C=S)cc1 → CO[C@H](C)[C@@H]1C=C(N)C=C/C1=C/N=C=S: 5 ± 4
F.NCCN=C=S → NCC/N=C(\F)S: 21 ± 2
OCN=C=S.c1cc[nH]c1 → S=C=NCOC1CC=CN1: 17 ± 3
C#N.S=C=NCS → C=NC(=S)/N=C\S: 13 ± 2
FCN=C=S.P → FC/N=C/SP: -69 ± 2
FCCN=C=S.c1cc[nH]c1 → FC[C@H](N=C=S)[C@H]1C=CCN1: 10 ± 3
F.Fc1ccc(CN=C=S)cc1 → FC1=CCC(F)(CN=C=S)C=C1: 78 ± 4
CN.CSCN=C=S → CSC/N=C(\S)CN: -34 ± 2
CCO.CN(C)CN=C=S → CCOS/C=N/CN(C)C: 70 ± 3
C=COC.COCCN=C=S → CO[C@H](C)[C@H](CN=C=S)OC: -98 ± 3